Lowest calculated barriers found (electronic energies, gas phase; relative to separate molecules; closed-shell steps only; from a machine-learned potential, ±0.8 kcal/mol)

reaction, reaction energy, barrier (kcal/mol)
C=NNSC=S.N#CC1(S)CO1 -> S=CS/N=N/C/N=C/C1(S)CO1 | -6.5 | 42.5
C=NNSC=S.N#CC1(S)CO1 -> C=NN(SC=S)C(=N)C1(S)CO1 | -14.0 | 56.0